Easiest reactions found, calculated (electronic energies, gas phase; reactants and products apart; closed-shell steps only)

reaction, barrier, reaction energy (kcal/mol)
C1=C[C@H]2COC[C@H]2S1>>[C]1C[C@H]2COC[C@H]2S1  63.5 ± 0.6  42.0 ± 0.6
C1=C[C@H]2COC[C@H]2S1>>S=C[C@H]1[C@@H]2COC[C@H]12  65.8 ± 2.1  21.1 ± 0.6
C1=C[C@H]2COC[C@H]2S1>>S=CCC1C=COC1  69.8 ± 2.1  17.6 ± 0.6
C1=C[C@H]2COC[C@H]2S1>>S=C/C=C1\CCOC1  71.2 ± 0.6  14.4 ± 0.6
C1=C[C@H]2COC[C@H]2S1>>S=CCC1=CCOC1  74.5 ± 0.6  20.0 ± 0.6
C1=C[C@H]2COC[C@H]2S1>>S/C=C\C1C=COC1  76.5 ± 2.1  18.1 ± 0.6
C=C1O[C@H]2N[C@@H]12.S=C=NCS>>C[C@]1(C(=S)/N=C\S)O[C@H]2N[C@H]21  45.0 ± 0.8  -16.6 ± 0.8
CC(S)(N=O)OCO>>CC([S-])([NH+]=O)OCO  23.9 ± 0.6  7.1 ± 0.6
CC(S)(N=O)OCO>>CC(=S)N=O.OCO  36.4 ± 0.6  15.5 ± 2.1
CC(S)(N=O)OCO>>C/C(S)=N/O.O=CO  39.8 ± 0.6  -30.4 ± 0.6
CC(S)(N=O)OCO>>CC1(OCO)SN1O  40.0 ± 2.1  1.1 ± 0.6
CC(S)(N=O)OCO>>C=O.CC(O)(S)N=O  51.3 ± 0.6  11.6 ± 0.6
O=C1OC2CN12.PC1C=CN1>>O=C1OC2CN2[PH2]1C1C=CN1  37.2 ± 0.8  -6.0 ± 0.8
CNC(O)(F)CN>>CNC(=O)CN.F  21.1 ± 0.5  -3.9 ± 0.5
CNC(O)(F)CN>>C/N=C(/O)CN.F  35.6 ± 0.5  13.2 ± 0.5
CNC(O)(F)CN>>CN.NCC(=O)F  40.5 ± 0.5  9.3 ± 0.5
CNC(O)(F)CN>>CF.N=C(O)CN  84.2 ± 0.5  16.6 ± 0.5
C=C(C)/C(C#CNC)=N/CS>>C=C(C)/C(C#CNC)=[NH+]/C[S-]  30.5 ± 0.8  19.9 ± 0.8
C=C(C)/C(C#CNC)=N/CS>>C=C(C)C(=C=CNC)/N=C\S  39.5 ± 0.8  -3.8 ± 0.8
C=C(C)/C(C#CNC)=N/CS>>C=C(C)C(=C\[C]NC)/N=C\S  46.4 ± 0.8  13.5 ± 0.8
C=C(C)/C(C#CNC)=N/CS>>C=C(C)C1=NCS/C1=C\NC  49.8 ± 2.2  -41.0 ± 0.8
C=C(C)/C(C#CNC)=N/CS>>CN=C=C1/C(=N\CS)C1(C)C  52.4 ± 0.8  15.3 ± 0.8
C[C@H]1ON=C(CN)[C@H]1N>>C[C@H]1ON[C@]2(CN2)[C@H]1N  71.7 ± 0.6  26.9 ± 0.6
C[C@H]1ON=C(CN)[C@H]1N>>C[C@H]1ON/C(=C/N)[C@H]1N  72.8 ± 0.6  13.6 ± 0.7
C[C@H]1ON=C(CN)[C@H]1N>>CC/C(N)=C(/CN)N=O  75.3 ± 0.6  10.5 ± 0.6
C[C@H]1ON=C(CN)[C@H]1N>>C/C=C(\N)C(CN)N=O  83.8 ± 0.7  25.0 ± 0.6
C[C@H]1ON=C(CN)[C@H]1N>>C=C[C@H](N)[C@@H](CN)N=O  85.2 ± 0.6  33.1 ± 0.6
C[C@H]([C@@H](C)Cl)[C@@H](S)Cl>>C[C@@H](Cl)[C@@H](C)C=S.Cl  42.4 ± 0.6  15.8 ± 0.6